Substitution at carbon: 10 computed examples (gas phase, electronic energies; relative to the pair in contact; products in contact; closed-shell steps only; ±0.7 kcal/mol)

(reaction energy; kcal/mol)
COC(=O)OCC(C)C.[Br-]>>CBr.CC(C)COC(=O)[O-]  +8
COC(=O)OCCCl.[F-]>>CF.O=C([O-])OCCCl  -17
COC(=O)OCC1CCC1.[F-]>>CF.O=C([O-])OCC1CCC1  -19
COC(=O)OCCO.[Cl-]>>CCl.O=C([O-])OCCO  +8
COC(=O)OC.[O-]O>>COC(=O)[O-].COO  -34
COC(=O)OCOc1ccccc1.[Br-]>>COC(=O)OCBr.[O-]c1ccccc1  +28
COC(=O)OCCC(C)=O.[Cl-]>>C=C(C)[O-].COC(=O)OCCl  +42
COC(=O)OCC(C)C.[Cl-]>>CC(C)CCl.COC(=O)[O-]  +8
COC(=O)OCBr.[N-]=[N+]=[N-]>>CN=[N+]=[N-].O=C([O-])OCBr  -12
COC(=O)OCS(C)=O.O=N[O-]>>COC(=O)[O-].CS(=O)CON=O  +2